Ring closure (ring of 6): 4 computed examples (gas phase, electronic energies; closed-shell steps only; ±3 kJ/mol)

reaction energy, barrier in kJ/mol
- C=C([O-])c1ccc(N)cc1 → NC12C=CC(=C([O-])C1)C=C2: 264, 361
- C=C/N=C(/Cl)C(=C)/C(C)=C\C → C/C=C(/C)C1=C(Cl)N=CCC1: -83, 137
- C=CC(=O)CC(=N)C(C)C → CC(C)C1=[NH+]CC=C([O-])C1: 97, 191
- C=C(C)/N=C(/CC)C(=N)F → CCC1=C(F)NCC(C)=N1: -34, 127